Calculated reactions, lowest barriers found (electronic energies, gas phase; relative to separate molecules; products apart, ions in contact; closed-shell steps only; machine-learned potential)

{
  "reactant": "N[C@H]1CSCC[C@@H]1O",
  "reactions_ev": [
    {
      "product": "N.OC1C=CSCC1",
      "reaction_energy": 0.64,
      "barrier": 3.06,
      "error": 0.02,
      "type": "loss of ammonia"
    },
    {
      "product": "NC1C=CCSC1.O",
      "reaction_energy": 0.67,
      "barrier": 3.17,
      "error": 0.02,
      "type": "loss of water"
    },
    {
      "product": "NC1=CCCSC1.O",
      "reaction_energy": 0.46,
      "barrier": 3.41,
      "error": 0.02,
      "type": "loss of water"
    },
    {
      "product": "C=C[C@H](O)[C@@H](N)CS",
      "reaction_energy": 0.87,
      "barrier": 3.57,
      "error": 0.09
    },
    {
      "product": "C=C(N)C(O)CCS",
      "reaction_energy": 0.62,
      "barrier": 3.78,
      "error": 0.09
    },
    {
      "product": "N=CC1CCSC1.O",
      "reaction_energy": 0.55,
      "barrier": 3.8,
      "error": 0.03,
      "type": "loss of water"
    },
    {
      "product": "CCSCC(N)C=O",
      "reaction_energy": 0.57,
      "barrier": 4.04,
      "error": 0.02
    },
    {
      "product": "NCCSCCC=O",
      "reaction_energy": 0.72,
      "barrier": 4.2,
      "error": 0.02
    }
  ]
}

{
  "reactant": "CC(=O)NC=S.OC(Br)CCS",
  "reactions_ev": [
    {
      "product": "CC(=O)N[C@H](S)O[C@@H](Br)CCS",
      "reaction_energy": -0.23,
      "barrier": 1.59,
      "error": 0.04,
      "type": "addition"
    }
  ]
}

{
  "reactant": "CC1=CNC(=O)C1O",
  "reactions_ev": [
    {
      "product": "CC1=C(O)C([O-])[NH+]=C1",
      "reaction_energy": 1.57,
      "barrier": 1.96,
      "error": 0.02,
      "type": "[1,2] hydrogen shift"
    },
    {
      "product": "CC1=CN[C@]2(O)O[C@H]12",
      "reaction_energy": 1.36,
      "barrier": 2.05,
      "error": 0.02
    },
    {
      "product": "CC1=CN=C(O)C1O",
      "reaction_energy": 0.63,
      "barrier": 2.44,
      "error": 0.02,
      "type": "[1,3] hydrogen shift"
    },
    {
      "product": "C[C@H]1C=[NH+]C(=O)[C@@H]1[O-]",
      "reaction_energy": 2.37,
      "barrier": 2.91,
      "error": 0.03,
      "type": "[1,3] hydrogen shift"
    },
    {
      "product": "CC1=CC(=O)N=C1.O",
      "reaction_energy": 0.84,
      "barrier": 3.2,
      "error": 0.03,
      "type": "loss of water"
    },
    {
      "product": "C[C@H]1C=NC(=O)[C@@H]1O",
      "reaction_energy": 0.26,
      "barrier": 3.42,
      "error": 0.03
    },
    {
      "product": "C[C@]12CNC(=O)[C@H]1O2",
      "reaction_energy": 0.49,
      "barrier": 3.43,
      "error": 0.03
    }
  ]
}

{
  "reactant": "NCN1OC(F)N=C1O",
  "reactions_ev": [
    {
      "product": "NCN1OC=NC1(O)F",
      "reaction_energy": 0.19,
      "barrier": 1.87,
      "error": 0.03,
      "type": "[1,3] shift of a group"
    },
    {
      "product": "NCN1OC(F)NC1=O",
      "reaction_energy": -0.54,
      "barrier": 2.14,
      "error": 0.03,
      "type": "[1,3] hydrogen shift"
    },
    {
      "product": "NC/N=C(\\O)N1OC1F",
      "reaction_energy": 1.22,
      "barrier": 2.76,
      "error": 0.1,
      "type": "[1,3] shift of a group"
    },
    {
      "product": "O[C@]12NCN1O[C@@H](F)N2",
      "reaction_energy": 0.79,
      "barrier": 2.9,
      "error": 0.03
    }
  ]
}

{
  "reactant": "CC(C)C1CN1C",
  "reactions_ev": [
    {
      "product": "CC(C)C1[CH-][NH+]1C",
      "reaction_energy": 2.17,
      "barrier": 2.83,
      "error": 0.02,
      "type": "[1,2] hydrogen shift"
    },
    {
      "product": "C=NCCC(C)C",
      "reaction_energy": -0.53,
      "barrier": 2.88,
      "error": 0.09
    },
    {
      "product": "C=CN(C)C(C)C",
      "reaction_energy": -0.34,
      "barrier": 3.43,
      "error": 0.09
    }
  ]
}

{
  "reactant": "N=C1CC=NC1.O=CBr",
  "reactions_ev": [
    {
      "product": "OC(Br)NC1=CC=NC1",
      "reaction_energy": -0.62,
      "barrier": 1.38,
      "error": 0.03,
      "type": "addition"
    },
    {
      "product": "N=C1C=CN(C(O)Br)C1",
      "reaction_energy": -0.67,
      "barrier": 1.53,
      "error": 0.03,
      "type": "addition"
    },
    {
      "product": "N=C1C=N[C@H]([C@@H](O)Br)C1",
      "reaction_energy": -0.7,
      "barrier": 1.64,
      "error": 0.03,
      "type": "addition"
    }
  ]
}

{
  "reactant": "C1=C2C[SiH2]C(O1)[SiH2]2",
  "reactions_ev": [
    {
      "product": "O=C[C@]12C[SiH2][C@H]1[SiH2]2",
      "reaction_energy": -1.45,
      "barrier": 1.02,
      "error": 0.09,
      "type": "[1,3] shift of a group"
    }
  ]
}

{
  "reactant": "BCC(=O)CF",
  "reactions_ev": [
    {
      "product": "[O+]#CC[BH2-]CF",
      "reaction_energy": 0.58,
      "barrier": 1.84,
      "error": 0.02,
      "type": "[1,3] shift of a group"
    },
    {
      "product": "B/C=C(\\O)CF",
      "reaction_energy": 0.0,
      "barrier": 2.02,
      "error": 0.02,
      "type": "[1,3] hydrogen shift"
    },
    {
      "product": "OC1(CF)BC1",
      "reaction_energy": 1.17,
      "barrier": 2.89,
      "error": 0.02
    },
    {
      "product": "BC/C(O)=C\\F",
      "reaction_energy": 0.62,
      "barrier": 3.0,
      "error": 0.02,
      "type": "[1,3] hydrogen shift"
    }
  ]
}

{
  "reactant": "C[C@](F)(Cl)[C@H](CO)CNS",
  "reactions_ev": [
    {
      "product": "C=C(F)C(CO)CNS.Cl",
      "reaction_energy": 0.87,
      "barrier": 1.99,
      "error": 0.03,
      "type": "loss of hydrogen chloride"
    },
    {
      "product": "C/C(F)=C(\\CO)CNS.Cl",
      "reaction_energy": 0.8,
      "barrier": 2.21,
      "error": 0.03,
      "type": "loss of hydrogen chloride"
    },
    {
      "product": "C=C(Cl)C(CO)CNS.F",
      "reaction_energy": 0.65,
      "barrier": 2.67,
      "error": 0.03,
      "type": "loss of hydrogen fluoride"
    },
    {
      "product": "C=C(CO)C(C)(F)Cl.NS",
      "reaction_energy": 0.78,
      "barrier": 2.76,
      "error": 0.03
    },
    {
      "product": "C/C(Cl)=C(/CO)CNS.F",
      "reaction_energy": 0.67,
      "barrier": 2.77,
      "error": 0.03,
      "type": "loss of hydrogen fluoride"
    },
    {
      "product": "C=C(CNS)C(C)(F)Cl.O",
      "reaction_energy": 0.46,
      "barrier": 2.8,
      "error": 0.03,
      "type": "loss of water"
    }
  ]
}

{
  "reactant": "C[C@H]1CCC[C@@H](C=O)S1",
  "reactions_ev": [
    {
      "product": "CC1CCC/C(=C/O)S1",
      "reaction_energy": 0.08,
      "barrier": 3.11,
      "error": 0.03,
      "type": "[1,3] hydrogen shift"
    },
    {
      "product": "C/C=C/CCC(S)C=O",
      "reaction_energy": 0.91,
      "barrier": 3.44,
      "error": 0.03
    },
    {
      "product": "CC(S)CCCC=C=O",
      "reaction_energy": 0.9,
      "barrier": 3.79,
      "error": 0.03
    },
    {
      "product": "C[C@H]1CC[C@H](CC=O)S1",
      "reaction_energy": 0.02,
      "barrier": 3.99,
      "error": 0.03
    }
  ]
}

{
  "reactant": "C=C1OCCC1(N)Br",
  "reactions_ev": [
    {
      "product": "C=C1OCCC1=[NH2+].[Br-]",
      "reaction_energy": 0.31,
      "barrier": 0.93,
      "error": 0.03,
      "type": "dissociation"
    },
    {
      "product": "CC1(Br)OCCC1=N",
      "reaction_energy": -0.24,
      "barrier": 2.23,
      "error": 0.03
    },
    {
      "product": "Br.C=C1OCC=C1N",
      "reaction_energy": 0.66,
      "barrier": 3.1,
      "error": 0.03,
      "type": "loss of hydrogen bromide"
    }
  ]
}

{
  "reactant": "C1=CO[C@H]2CO[C@H]2O1",
  "reactions_ev": [
    {
      "product": "C1=COC1.O=CC=O",
      "reaction_energy": 1.17,
      "barrier": 2.39,
      "error": 0.02,
      "type": "retro-[4+2] cycloaddition"
    },
    {
      "product": "C=CO/C=C\\OC=O",
      "reaction_energy": -0.46,
      "barrier": 2.6,
      "error": 0.02
    },
    {
      "product": "C1=COC=CO1.C=O",
      "reaction_energy": 0.8,
      "barrier": 2.76,
      "error": 0.01,
      "type": "retro-[2+2] cycloaddition"
    }
  ]
}